Computed reactions, easiest found (gas phase, electronic energies; reactants and products apart; machine-learned potential, ±3 kJ/mol)

reactant: C=P.C[Si](C)(C)c1ccccc1
product: C[Si](C)(C)C1=C[C@H]2C=C[C@@H]1PC2
barrier: 74 kJ/mol
reaction energy: -40 kJ/mol

reactant: C=P.C[Si](C)(C)c1ccccc1
product: C=PC1C=CC=C([Si](C)(C)C)C1
barrier: 183 kJ/mol
reaction energy: 23 kJ/mol

reactant: C=P.Fc1ccccc1
product: F[C@@]12C=C[C@@H](C=C1)PC2
barrier: 80 kJ/mol
reaction energy: -35 kJ/mol

reactant: C=P.Fc1ccccc1
product: FC1=C[C@H]2C=C[C@@H]1PC2
barrier: 85 kJ/mol
reaction energy: -23 kJ/mol

reactant: C=P.Fc1ccccc1
product: C=PC1(F)C=CCC=C1
barrier: 199 kJ/mol
reaction energy: 37 kJ/mol

reactant: C=P.[SiH3]c1ccccc1
product: [SiH3]C1=C[C@H]2C=C[C@@H]1CP2
barrier: 73 kJ/mol
reaction energy: -40 kJ/mol

reactant: C=P.[SiH3]c1ccccc1
product: [SiH3]C1=C[C@H]2C=C[C@@H]1PC2
barrier: 75 kJ/mol
reaction energy: -39 kJ/mol

reactant: C=P.[SiH3]c1ccccc1
product: [SiH3][C@@]12C=C[C@@H](C=C1)CP2
barrier: 78 kJ/mol
reaction energy: -25 kJ/mol

reactant: C=P.[SiH3]c1ccccc1
product: PC[SiH2]c1ccccc1
barrier: 145 kJ/mol
reaction energy: -148 kJ/mol

reactant: C=P.[SiH3]c1ccccc1
product: C=PC1([SiH3])C=CCC=C1
barrier: 191 kJ/mol
reaction energy: 28 kJ/mol

reactant: C=P.FC(F)(F)Oc1ccccc1
product: FC(F)(F)OC1=C[C@H]2C=C[C@@H]1PC2
barrier: 80 kJ/mol
reaction energy: -31 kJ/mol

reactant: C=P.FC(F)(F)Oc1ccccc1
product: FC(F)(F)O[C@@]12C=C[C@@H](C=C1)PC2
barrier: 82 kJ/mol
reaction energy: -29 kJ/mol

reactant: C=P.FC(F)(F)Oc1ccccc1
product: C=P[C@@H]1C=C[C@@H](OC(F)(F)F)C=C1
barrier: 198 kJ/mol
reaction energy: 28 kJ/mol

reactant: C=P.FC(F)(F)Oc1ccccc1
product: C=P[C@H]1C=CC=C[C@@H]1OC(F)(F)F
barrier: 225 kJ/mol
reaction energy: 25 kJ/mol

reactant: Brc1ccccc1.c1cc[nH]c1
product: Br[C@@]12C=C[C@@H](C=C1)[C@H]1C=CN[C@H]12
barrier: 188 kJ/mol
reaction energy: 94 kJ/mol

reactant: Brc1ccccc1.c1cc[nH]c1
product: Br[C@@]12C=C[C@@H](C=C1)[C@H]1NC=C[C@H]12
barrier: 191 kJ/mol
reaction energy: 94 kJ/mol

reactant: Brc1ccccc1.c1cc[nH]c1
product: BrC1(c2ccc[nH]2)C=CCC=C1
barrier: 244 kJ/mol
reaction energy: 25 kJ/mol

reactant: Brc1ccccc1.c1cc[nH]c1
product: Brc1ccccc1C1C=CCN1
barrier: 252 kJ/mol
reaction energy: 14 kJ/mol

reactant: Brc1ccccc1.c1cc[nH]c1
product: BrC1(c2cc[nH]c2)C=CCC=C1
barrier: 268 kJ/mol
reaction energy: 31 kJ/mol

reactant: CC(=O)Oc1ccccc1.[SiH4]
product: CC=O.[SiH3]Oc1ccccc1
barrier: 183 kJ/mol
reaction energy: -68 kJ/mol

reactant: CC(=O)Oc1ccccc1.[SiH4]
product: CC(=O)O[C@@H]1C=C[C@@H]([SiH3])C=C1
barrier: 200 kJ/mol
reaction energy: 8 kJ/mol

reactant: CC(=O)Oc1ccccc1.[SiH4]
product: CC(=O)OC1=CCC=CC1[SiH3]
barrier: 203 kJ/mol
reaction energy: 11 kJ/mol

reactant: CC(=O)Oc1ccccc1.[SiH4]
product: CC(=O)OC1=CC([SiH3])C=CC1
barrier: 206 kJ/mol
reaction energy: 11 kJ/mol

reactant: CC(=O)Oc1ccccc1.[SiH4]
product: CC(=O)OC1([SiH3])C=CCC=C1
barrier: 209 kJ/mol
reaction energy: 22 kJ/mol

reactant: O=Cc1ccccc1.[SiH4]
product: [SiH3]OCc1ccccc1
barrier: 154 kJ/mol
reaction energy: -156 kJ/mol

reactant: O=Cc1ccccc1.[SiH4]
product: [SiH3]O/C=C1/C=CC=CC1
barrier: 166 kJ/mol
reaction energy: -46 kJ/mol

reactant: O=Cc1ccccc1.[SiH4]
product: O/C=C1/C=CC=CC1[SiH3]
barrier: 196 kJ/mol
reaction energy: 38 kJ/mol

reactant: O=Cc1ccccc1.[SiH4]
product: O=CC1=CCC=CC1[SiH3]
barrier: 200 kJ/mol
reaction energy: 9 kJ/mol

reactant: O=Cc1ccccc1.[SiH4]
product: O=CC1=CC([SiH3])C=CC1
barrier: 204 kJ/mol
reaction energy: 8 kJ/mol

reactant: O=Cc1ccccc1.[SiH4]
product: O=CC1([SiH3])C=CCC=C1
barrier: 209 kJ/mol
reaction energy: 32 kJ/mol

reactant: O=Cc1ccccc1.[SiH4]
product: O=C[C@@H]1C=C[C@@H]([SiH3])C=C1
barrier: 217 kJ/mol
reaction energy: 39 kJ/mol

reactant: O=Cc1ccccc1.[SiH4]
product: [SiH3]O/C=C1\C=CC=CC1
barrier: 294 kJ/mol
reaction energy: -38 kJ/mol

reactant: COC(=O)c1ccccc1.[SiH4]
product: COC(O[SiH3])c1ccccc1
barrier: 171 kJ/mol
reaction energy: -84 kJ/mol

reactant: COC(=O)c1ccccc1.[SiH4]
product: CO/C(O[SiH3])=C1\C=CC=CC1
barrier: 199 kJ/mol
reaction energy: 30 kJ/mol

reactant: COC(=O)c1ccccc1.[SiH4]
product: COC(=O)C1=CC([SiH3])C=CC1
barrier: 200 kJ/mol
reaction energy: 15 kJ/mol

reactant: COC(=O)c1ccccc1.[SiH4]
product: COC(=O)C1([SiH3])C=CCC=C1
barrier: 204 kJ/mol
reaction energy: 30 kJ/mol

reactant: COC(=O)c1ccccc1.[SiH4]
product: COC(=O)C1=CCC=CC1[SiH3]
barrier: 205 kJ/mol
reaction energy: 16 kJ/mol

reactant: COC(=O)c1ccccc1.[SiH4]
product: COC(=O)[C@@H]1C=C[C@@H]([SiH3])C=C1
barrier: 215 kJ/mol
reaction energy: 35 kJ/mol

reactant: COC(=O)c1ccccc1.[SiH4]
product: CO/C(O)=C1\C=CC=CC1[SiH3]
barrier: 242 kJ/mol
reaction energy: 118 kJ/mol

reactant: COC(=O)c1ccccc1.[SiH4]
product: COC(=O)C1([SiH3])C=CC=CC1
barrier: 289 kJ/mol
reaction energy: 30 kJ/mol

reactant: COC(=O)c1ccccc1.[SiH4]
product: COC(O)([SiH3])c1ccccc1
barrier: 295 kJ/mol
reaction energy: 22 kJ/mol

reactant: COC(=O)c1ccccc1.[SiH4]
product: CO.O=C([SiH3])c1ccccc1
barrier: 305 kJ/mol
reaction energy: 64 kJ/mol

reactant: COC(=O)c1ccccc1.[SiH4]
product: CO/C(O[SiH3])=C1/C=CC=CC1
barrier: 307 kJ/mol
reaction energy: 34 kJ/mol